Easiest computed reactions found for N#C/C=C\CCO, by partner (gas phase, electronic energies; reactants and products apart; closed-shell steps only; from a machine-learned potential, ±0.7 kcal/mol)

| partner | products | barrier (kcal/mol) | reaction energy (kcal/mol) |
|---|---|---|---|
| formonitrile oxide | N#C[C@@H]1C=NO[C@@H]1CCO | 14.3 | -41.0 |
| vinyl alcohol | N=C(/C=C\CCO)CC=O | 23.4 | -14.2 |
| silane | N#C/C=C\CCO[SiH3].[H][H] | 37.4 | -16.8 |
| hydrazine | N=C=CC(CCO)NN | 44.6 | 8.0 |
| hydrogen cyanide | OCCC1C=C=NC=N1 | 45.2 | 31.2 |